Addition: 5 computed examples (electronic energies, gas phase; relative to the pair in contact; closed-shell steps only; from a machine-learned potential, ±0.03 eV)

(barrier, reaction energy; eV)
CO.FC(F)(F)c1ccc(C2=[C-]C2)cc1 | COC1C[C-]1c1ccc(C(F)(F)F)cc1 | 0.69 | -0.75
C=C1C=CC(=[NH2+])C=C1.O | CC1=C[CH+]C(N)=CC1O | 2.87 | 1.44
C[NH+](C)/C=C/CN.N | CN(C)C([NH3+])CCN | 3.10 | -0.62
C=C1C=CC(=[NH2+])C=C1.O | C=C1C=CC(N)(O)C[CH+]1 | 3.17 | 2.37
C=C1C=CC(=[NH2+])C=C1.O | C=C1C=CC(=[NH2+])C(O)C1 | 3.27 | 0.57